Computed reactions, easiest found (electronic energies, gas phase; relative to separate molecules; products apart, ions in contact; closed-shell steps only; from a machine-learned potential)

reactant: C#COC(N)(O)NC
product: C#C[O-].C/[NH+]=C(/N)O
barrier: 1.9 ± 0.6 kcal/mol
reaction energy: -7.8 ± 0.6 kcal/mol

reactant: C#COC(N)(O)NC
product: C=C=O.CNC(N)=O
barrier: 8.0 ± 0.6 kcal/mol
reaction energy: -42.2 ± 0.6 kcal/mol


reactant: O/C=C1\CN1.O=C=NNCBr
product: O=CC1(/C(O)=N\NCBr)CN1
barrier: 17.7 ± 0.8 kcal/mol
reaction energy: -43.1 ± 0.8 kcal/mol

reactant: O/C=C1\CN1.O=C=NNCBr
product: O/C=C1\CN1/C(O)=N\NCBr
barrier: 26.2 ± 0.8 kcal/mol
reaction energy: -16.8 ± 0.8 kcal/mol


reactant: C[C@@H](O)[C@]1(O)OCNB1O
product: C=[NH+][B-](O)(O)C(=O)C(C)O
barrier: 24.4 ± 0.7 kcal/mol
reaction energy: 2.9 ± 0.7 kcal/mol

reactant: C[C@@H](O)[C@]1(O)OCNB1O
product: CC(O)C(=O)B(O)NCO
barrier: 45.9 ± 0.7 kcal/mol
reaction energy: 0.5 ± 0.7 kcal/mol

reactant: C[C@@H](O)[C@]1(O)OCNB1O
product: C/C(O)=C(/O)B(O)NCO
barrier: 61.9 ± 0.7 kcal/mol
reaction energy: 3.5 ± 0.7 kcal/mol

reactant: C[C@@H](O)[C@]1(O)OCNB1O
product: C=CC1(O)OCNB1O.O
barrier: 69.9 ± 0.7 kcal/mol
reaction energy: 19.2 ± 0.7 kcal/mol

reactant: C[C@@H](O)[C@]1(O)OCNB1O
product: C=NB(O)C(O)(O)C(C)O
barrier: 80.4 ± 0.7 kcal/mol
reaction energy: 19.0 ± 0.7 kcal/mol

reactant: C[C@@H](O)[C@]1(O)OCNB1O
product: CC(=O)C1(O)OCNB1O.[H][H]
barrier: 86.7 ± 0.8 kcal/mol
reaction energy: 24.0 ± 0.7 kcal/mol


reactant: [O-]NCC1CC1
product: ONC[C-]1CC1
barrier: 21.2 ± 0.4 kcal/mol
reaction energy: 19.0 ± 0.4 kcal/mol

reactant: [O-]NCC1CC1
product: O[N-]CC1CC1
barrier: 33.0 ± 0.4 kcal/mol
reaction energy: 10.7 ± 0.4 kcal/mol

reactant: [O-]NCC1CC1
product: [CH2-]C1CNOC1
barrier: 35.7 ± 0.5 kcal/mol
reaction energy: 9.7 ± 0.4 kcal/mol

reactant: [O-]NCC1CC1
product: [CH2-]CC1CNO1
barrier: 40.0 ± 0.5 kcal/mol
reaction energy: 29.0 ± 0.4 kcal/mol

reactant: [O-]NCC1CC1
product: [CH-]1CCONC1
barrier: 43.2 ± 0.4 kcal/mol
reaction energy: 7.4 ± 0.4 kcal/mol

reactant: [O-]NCC1CC1
product: C=CCCN[O-]
barrier: 46.8 ± 2.1 kcal/mol
reaction energy: -8.4 ± 0.4 kcal/mol


reactant: C=C=C1OOC1=C=O.OCN=C1CC1
product: C=C=C1OO/C1=C(/O)OCN=C1CC1
barrier: 17.7 ± 1.0 kcal/mol
reaction energy: -28.1 ± 1.0 kcal/mol


reactant: C/C=C/CC(O)(CO)CCl
product: C=CCC.O=C(CO)CCl
barrier: 48.7 ± 0.7 kcal/mol
reaction energy: 17.9 ± 0.7 kcal/mol

reactant: C/C=C/CC(O)(CO)CCl
product: CC[C@@H]1C[C@](O)(CCl)CO1
barrier: 60.0 ± 0.7 kcal/mol
reaction energy: -8.8 ± 0.7 kcal/mol

reactant: C/C=C/CC(O)(CO)CCl
product: CC[C@@H]1C[C@@](O)(CCl)CO1
barrier: 62.3 ± 0.7 kcal/mol
reaction energy: -8.3 ± 0.7 kcal/mol

reactant: C/C=C/CC(O)(CO)CCl
product: CC[C@@H]1C[C@](CO)(CCl)O1
barrier: 66.5 ± 0.7 kcal/mol
reaction energy: 7.0 ± 0.7 kcal/mol

reactant: C/C=C/CC(O)(CO)CCl
product: C/C=C/C/C(=C\O)CCl.O
barrier: 77.9 ± 0.7 kcal/mol
reaction energy: 12.0 ± 0.7 kcal/mol

reactant: C/C=C/CC(O)(CO)CCl
product: C/C=C/C.O=C(CO)CCl
barrier: 88.5 ± 0.7 kcal/mol
reaction energy: 15.4 ± 0.7 kcal/mol

reactant: C/C=C/CC(O)(CO)CCl
product: C/C=C/CC(=O)CO.CCl
barrier: 90.9 ± 0.7 kcal/mol
reaction energy: 13.5 ± 0.7 kcal/mol

reactant: C/C=C/CC(O)(CO)CCl
product: C/C=C/CC(O)CCl.C=O
barrier: 101.1 ± 0.7 kcal/mol
reaction energy: 22.9 ± 0.7 kcal/mol


reactant: [O-]NCc1ccc(C(F)(F)F)cc1
product: FC(F)(F)[C-]1C=CC2(C=C1)CNO2
barrier: 13.6 ± 0.9 kcal/mol
reaction energy: 11.3 ± 0.9 kcal/mol

reactant: [O-]NCc1ccc(C(F)(F)F)cc1
product: ON[CH-]c1ccc(C(F)(F)F)cc1
barrier: 24.1 ± 0.9 kcal/mol
reaction energy: -6.8 ± 0.9 kcal/mol

reactant: [O-]NCc1ccc(C(F)(F)F)cc1
product: O[N-]Cc1ccc(C(F)(F)F)cc1
barrier: 32.7 ± 0.9 kcal/mol
reaction energy: 9.5 ± 0.9 kcal/mol

reactant: [O-]NCc1ccc(C(F)(F)F)cc1
product: [O-][NH2+][CH-]c1ccc(C(F)(F)F)cc1
barrier: 55.4 ± 0.9 kcal/mol
reaction energy: 10.9 ± 0.9 kcal/mol

reactant: [O-]NCc1ccc(C(F)(F)F)cc1
product: ONCc1c[c-]c(C(F)(F)F)cc1
barrier: 62.1 ± 1.0 kcal/mol
reaction energy: 15.0 ± 0.9 kcal/mol


reactant: C1N[C@@H]2CO[C@H]1O2
product: OC1CN=CCO1
barrier: 61.9 ± 0.5 kcal/mol
reaction energy: -1.5 ± 0.5 kcal/mol

reactant: C1N[C@@H]2CO[C@H]1O2
product: O=CC/N=C/CO
barrier: 66.0 ± 0.5 kcal/mol
reaction energy: 5.7 ± 0.5 kcal/mol

reactant: C1N[C@@H]2CO[C@H]1O2
product: OC1COC=CN1
barrier: 66.7 ± 0.5 kcal/mol
reaction energy: -0.6 ± 0.5 kcal/mol

reactant: C1N[C@@H]2CO[C@H]1O2
product: OC1CN[C]CO1
barrier: 67.0 ± 0.5 kcal/mol
reaction energy: 30.7 ± 0.5 kcal/mol

reactant: C1N[C@@H]2CO[C@H]1O2
product: OCC1NC=CO1
barrier: 68.0 ± 0.5 kcal/mol
reaction energy: 6.5 ± 0.5 kcal/mol


reactant: CC(=N)P.S=C1C2=CC12Br
product: C/C(P)=[NH+]/[C@@H]1C2=C([S-])[C@@]21Br
barrier: -1.0 ± 0.7 kcal/mol
reaction energy: -11.3 ± 0.7 kcal/mol

reactant: CC(=N)P.S=C1C2=CC12Br
product: C/C(P)=[NH+]/[C@@]1([S-])C2=C[C@]21Br
barrier: 8.8 ± 0.7 kcal/mol
reaction energy: -3.4 ± 0.8 kcal/mol

reactant: CC(=N)P.S=C1C2=CC12Br
product: CC(=N)PC1C=C(Br)C1=S
barrier: 12.9 ± 0.7 kcal/mol
reaction energy: -78.0 ± 0.7 kcal/mol


reactant: CO[C@@]1(C)CN[C@@H](O)CC1=O
product: COC(C)(CN)C(=O)CC=O
barrier: 40.9 ± 0.8 kcal/mol
reaction energy: 8.1 ± 0.8 kcal/mol

reactant: CO[C@@]1(C)CN[C@@H](O)CC1=O
product: C=C(O)C(C)(C/N=C\O)OC
barrier: 42.0 ± 0.8 kcal/mol
reaction energy: 17.6 ± 0.8 kcal/mol

reactant: CO[C@@]1(C)CN[C@@H](O)CC1=O
product: COC1(C)CN=CCC1=O.O
barrier: 54.1 ± 0.8 kcal/mol
reaction energy: 11.1 ± 0.8 kcal/mol

reactant: CO[C@@]1(C)CN[C@@H](O)CC1=O
product: C=NC(O)C/C(O)=C(/C)OC
barrier: 55.1 ± 0.8 kcal/mol
reaction energy: 25.1 ± 0.8 kcal/mol

reactant: CO[C@@]1(C)CN[C@@H](O)CC1=O
product: C=C1CNC(O)CC1=O.CO
barrier: 70.9 ± 0.8 kcal/mol
reaction energy: 17.4 ± 0.8 kcal/mol

reactant: CO[C@@]1(C)CN[C@@H](O)CC1=O
product: COC(C)(CO)C(=O)CC=N
barrier: 93.7 ± 0.8 kcal/mol
reaction energy: 12.5 ± 0.8 kcal/mol


reactant: CO[C@@H]1[C@]2(C)C[SiH2][C@@]1(F)C2
product: C=C(F)[SiH2]C/C(C)=C\OC
barrier: 64.7 ± 2.1 kcal/mol
reaction energy: 8.2 ± 0.7 kcal/mol

reactant: CO[C@@H]1[C@]2(C)C[SiH2][C@@]1(F)C2
product: COC1C(F)=[SiH]CC1(C)C
barrier: 80.3 ± 2.1 kcal/mol
reaction energy: 22.3 ± 0.7 kcal/mol

reactant: CO[C@@H]1[C@]2(C)C[SiH2][C@@]1(F)C2
product: CO[C@H]1C(F)=C[C@@]1(C)C[SiH3]
barrier: 82.7 ± 0.7 kcal/mol
reaction energy: 23.6 ± 0.7 kcal/mol

reactant: CO[C@@H]1[C@]2(C)C[SiH2][C@@]1(F)C2
product: CO[C@@H]1C(C)=C[C@]1(F)[SiH2]C
barrier: 84.7 ± 2.1 kcal/mol
reaction energy: 11.7 ± 0.7 kcal/mol

reactant: CO[C@@H]1[C@]2(C)C[SiH2][C@@]1(F)C2
product: C=C1C[SiH2]C(F)(COC)C1
barrier: 92.7 ± 0.7 kcal/mol
reaction energy: -0.9 ± 0.7 kcal/mol


reactant: CC1=C[C@@H](C)[C@@H](O)[Si@@]1(C)ON
product: C[C@@H]1[C@@H]2NO[Si@@](C)([C@@H]2C)[C@@H]1O
barrier: 71.4 ± 0.8 kcal/mol
reaction energy: 1.6 ± 0.8 kcal/mol

reactant: CC1=C[C@@H](C)[C@@H](O)[Si@@]1(C)ON
product: CC/C=C(/C)[Si](C)(C=O)ON
barrier: 92.4 ± 0.8 kcal/mol
reaction energy: 13.6 ± 0.8 kcal/mol